Easiest reactions found, calculated (gas phase, no zero-point energy; products apart; ±0.7 kcal/mol)

From CN1[C@H](O)COP(O)[C@@H]1Br
  Br.C/N=C/P(O)OCC=O   ΔE = 31.6 kcal/mol, barrier 28.8 kcal/mol  (loss of hydrogen bromide)
  CNC(Br)P(O)OCC=O   ΔE = 16.0 kcal/mol, barrier 52.8 kcal/mol
  C=C(O)N(C)C(Br)P(O)O   ΔE = 8.1 kcal/mol, barrier 92.8 kcal/mol

From C=C=C(C)SC#CC
  CC#CCC(C)=C=S   ΔE = -13.8 kcal/mol, barrier 21.0 kcal/mol  ([3,3] sigmatropic shift)
  C#C/C(C)=[S+]\[C-]=C\C   ΔE = 31.6 kcal/mol, barrier 45.2 kcal/mol  ([1,6] hydrogen shift)
  C=C=C=C.CC=C=S   ΔE = 22.4 kcal/mol, barrier 52.8 kcal/mol